[3,3] sigmatropic shift, calculated reaction energy and barrier (electronic energies, gas phase; closed-shell steps only; machine-learned potential)

reaction energy, barrier in kcal/mol
CC(=O)Oc1ccnc(-c2ccco2)n1 | CC(=O)OC1C=C=NC(c2ccco2)=N1 | 66.7 ± 1.1 | 98.5 ± 1.1
CC=C=C(O)C(C)OC(C)=O | C/C=C(O)/C(=C/C)OC(C)=O | -14.8 ± 0.4 | 44.1 ± 0.4
C=CCc1ncccn1 | C=CCC1C=CN=C=N1 | 62.8 ± 0.7 | 90.1 ± 0.6
C=CCc1nccc(C)n1 | C=CCC1(C)C=CN=C=N1 | 64.1 ± 0.7 | 91.5 ± 0.7
C#CCc1ncccn1 | C=C=CC1C=CN=C=N1 | 61.2 ± 0.7 | 92.1 ± 0.6
C=CC(Cl)CC#CC | C=C=C(C)C/C=C\Cl | 1.3 ± 0.6 | 38.5 ± 0.6